Isomers by computed energy, kcal/mol (gas phase, electronic energies; best shapes found; from a machine-learned potential, ±0.7 kcal/mol)

isomer,energy
C#C[C@@H]1CC[C@H](N)SC1,0
C#CC(CC)CSC=N,16
C#CC(CS)CCC=N,17

isomer,energy
c1coc(-n2cccc2)c1,0
C1=CC(c2ccco2)N=C1,10
O=CCC#Cn1cccc1,38

isomer,energy
[NH+]#CN(Cc1ccncc1)[B-](F)(F)F,0
N=C(F)N(Cc1ccncc1)B(F)F,6
C=C1C=CN=CC1[NH+]=C=N[B-](F)(F)F,29
F[B-](F)(F)N1CC2=C[C@@H]3N=C[C@H]2C1=[NH+]3,71

isomer,energy
C=CC#C/C(F)=N\C,0
C=CC#CC(F)N=C,10
C=NC(F)=C=C=CC,14
CC1C#CC(F)=NC1,20

isomer,energy
COC[NH+]1CC1c1ccc(OC)cc1,0
COCNCC=C1C=CC(=[O+]C)C=C1,6
COc1ccc(C2CN2C[OH+]C)cc1,29

isomer,energy
C=C1S[C@@H](C)[C@H](O)[C@]1(C)N,0
C#CS[C@@H](C)[C@H](O)[C@H](C)N,39
C[C@@H]1NC[C]S[C@@H](C)[C@@H]1O,58